Calculated reactions, lowest barriers found (gas phase, no zero-point energy; products apart; closed-shell steps only; ±1 kcal/mol)

{"reactant": "COc1ccc(CNOC(C)=O)cc1", "reactions_kcal_mol": [{"product": "CC(=O)O.COc1ccc(C=N)cc1", "barrier": 58.5, "reaction_energy": -26.8, "type": "loss of acetic acid"}]}